Loss of formaldehyde, calculated (gas phase, no zero-point energy; closed-shell steps only; machine-learned potential, ±0.5 kcal/mol)

barrier in kcal/mol
NCO[SiH3]>>C=O.N[SiH3]  40
CC(C)[C@@H]1C[C@H]1OCO>>C=O.CC(C)[C@@H]1C[C@H]1O  51
N#CC[SiH2]OCOC(F)(F)F>>C=O.N#CC[SiH2]OC(F)(F)F  40
C=CC(=O)C(CC)CO>>C=C/C(O)=C/CC.C=O  39
C=C(C)C(N)(O)OCO>>C=C(C)C(N)(O)O.C=O  49
CO[SiH2]OC(F)(F)F>>C=O.FC(F)(F)O[SiH3]  84
OCCCO[SiH3]>>C=O.CCO[SiH3]  95
C=CN(CO)C(C)CF>>C=CNC(C)CF.C=O  48
CC(OCO)[BH-]1[NH2+]O1>>C=O.CC(O)[BH-]1[NH2+]O1  48
CO[SiH2]CC(C)=O>>C=O.CC(=O)C[SiH3]  81
C[SiH2]OCBr>>C=O.C[SiH2]Br  39
CO[SiH2]O>>C=O.O[SiH3]  78
CO[SiH2]C1CCC1>>C=O.[SiH3]C1CCC1  79
CC(C=O)(CCl)N1CCC1>>C=C(CCl)N1CCC1.C=O  78
N#CCO[SiH3]>>C=O.[C-]#[N+][SiH3]  68
COC[SiH2]OCN>>C=O.COC[SiH2]N  38
BN(C)[C@@H](C)O[C@@H](N)CO>>BN(C)C(C)OCN.C=O  113
C=C(CCC)C(C)OC>>C/C=C(\C)CCC.C=O  50
CO[SiH2][Si](C)(C)C>>C=O.C[Si](C)(C)[SiH3]  74
CC(C)=C1SC1(C)CO>>C=O.CC1=C(C(C)C)S1  59
COC(=O)[SiH2]OCc1ccc(C)cc1>>C=O.Cc1ccc(CO[SiH2][C]O)cc1  104
CO[SiH2]P(C)C>>C=O.CP(C)[SiH3]  76
CO[SiH2]CO>>C=O.OC[SiH3]  81
COC(C)(O)C(=N)NC[SiH3]>>C/C(O)=C(\N)NC[SiH3].C=O  61
C[C@@]1(CO)[C@@H](O)CC[C@@H]1Cl>>C=O.C[C@H]1[C@@H](O)CC[C@@H]1Cl  96